Calculated reactions, lowest barriers found (gas phase, electronic energies; products apart; closed-shell steps only; machine-learned potential, ±3 kJ/mol)

reaction, barrier, reaction energy (kJ/mol)
C#C/C(=C\OCC)CN(C)O>>C#CC(/C=N\C)=C\OCC.O  255  -99